Easiest computed reactions found for CC(Br)CC(=O)O, by partner (electronic energies, gas phase; reactants and products apart; closed-shell steps only; machine-learned potential, ±0.03 eV)

| partner | products | barrier (eV) | reaction energy (eV) |
|---|---|---|---|
| formic acid | CC(Br)CC(=O)OC(O)O | 0.66 | 0.01 |
| 2-methoxybutadiene | C=C[C@](C)(OC)OC(=O)C[C@@H](C)Br | 1.37 | -0.49 |
| hydroxylamine | CC(Br)CC(=O)NO.O | 1.66 | -0.11 |
| ethanol | CCOC(O)(O)CC(C)Br | 1.73 | -0.08 |
| methanethiol | CSC(=O)CC(C)Br.O | 1.88 | 0.05 |
| formonitrile oxide | C/C=C\C(=O)O.O/N=C\Br | 2.49 | -0.28 |